Calculated reaction energies (gas phase, electronic energies; reactants and products apart)

{"reactant": "C=N.P", "reactions_kj_mol": [{"product": "NCP", "reaction_energy": -91, "error": 1, "type": "addition"}, {"product": "CNP", "reaction_energy": -105, "error": 1, "type": "addition"}, {"product": "C=NP.[H][H]", "reaction_energy": 49, "error": 1}]}


{"reactant": "N=CCCO.P", "reactions_kj_mol": [{"product": "NC(P)CCO", "reaction_energy": -58, "error": 2, "type": "addition"}, {"product": "OCCCNP", "reaction_energy": -77, "error": 2, "type": "addition"}, {"product": "N=CCCOP.[H][H]", "reaction_energy": 42, "error": 2}]}


{"reactant": "CSC=N.P", "reactions_kj_mol": [{"product": "CSC(N)P", "reaction_energy": -61, "error": 2, "type": "addition"}, {"product": "CSCNP", "reaction_energy": -74, "error": 1, "type": "addition"}]}


{"reactant": "CC(C)C=N.O=P(O)(O)O", "reactions_kj_mol": [{"product": "CC(C)=CN.O=P(O)(O)O", "reaction_energy": 3, "error": 3}, {"product": "CCC.N=COP(=O)(O)O", "reaction_energy": 12, "error": 3}]}


{"reactant": "N#CCC=N.c1ccncc1", "reactions_kj_mol": [{"product": "N#CCC1NC2C=CN1C=C2", "reaction_energy": 103, "error": 3, "type": "[4+2] cycloaddition"}, {"product": "N=CCC1=N[C@H]2C=C[C@@H]1C=N2", "reaction_energy": 63, "error": 3, "type": "[4+2] cycloaddition"}, {"product": "N=CCC1=N[C@H]2C=C[C@@H]1N=C2", "reaction_energy": 66, "error": 3, "type": "[4+2] cycloaddition"}, {"product": "N#CC/C=N\\C1CC=CC=N1", "reaction_energy": 52, "error": 3, "type": "addition"}]}


{"reactant": "N=CS.c1ccncc1", "reactions_kj_mol": [{"product": "S=CNC1C=CC=CN1", "reaction_energy": -25, "error": 3, "type": "addition"}, {"product": "S[C@H]1N[C@H]2C=C[C@@H]1C=N2", "reaction_energy": 40, "error": 3, "type": "[4+2] cycloaddition"}, {"product": "S=CNC1C=NC=CC1", "reaction_energy": 10, "error": 3, "type": "addition"}, {"product": "S=CNC1C=CN=CC1", "reaction_energy": 1, "error": 3, "type": "addition"}, {"product": "S=CNC1C=CC=NC1", "reaction_energy": 7, "error": 3, "type": "addition"}, {"product": "N=C(S)C1C=CCN=C1", "reaction_energy": 26, "error": 3, "type": "addition"}, {"product": "N=C(S)C1C=CCC=N1", "reaction_energy": 23, "error": 3, "type": "addition"}]}


{"reactant": "N=CC(F)F.c1ccncc1", "reactions_kj_mol": [{"product": "FC(F)[C@H]1N[C@H]2C=C[C@@H]1C=N2", "reaction_energy": 8, "error": 3, "type": "[4+2] cycloaddition"}, {"product": "FC(F)C1NC2C=CN1C=C2", "reaction_energy": 99, "error": 3, "type": "[4+2] cycloaddition"}, {"product": "FC(F)/C=N\\C1C=CC=CN1", "reaction_energy": 59, "error": 3, "type": "addition"}, {"product": "N=C(C(F)F)C1C=CCC=N1", "reaction_energy": 22, "error": 3, "type": "addition"}, {"product": "N=CC(F)(F)C1C=CC=NC1", "reaction_energy": 29, "error": 3, "type": "addition"}]}


{"reactant": "C=CCC=N.c1ccncc1", "reactions_kj_mol": [{"product": "C=CC[C@H]1N[C@@H]2C=C[C@H]1C=N2", "reaction_energy": 25, "error": 3, "type": "[4+2] cycloaddition"}, {"product": "N=CC[C@H]1C[C@@H]2C=C[C@H]1N=C2", "reaction_energy": -27, "error": 3, "type": "[4+2] cycloaddition"}, {"product": "N=C/C=C\\CC1C=CC=NC1", "reaction_energy": 29, "error": 3, "type": "addition"}, {"product": "C=CCC(=N)C1C=CCC=N1", "reaction_energy": 24, "error": 3, "type": "addition"}]}


{"reactant": "N=CC(=O)O.c1ccncc1", "reactions_kj_mol": [{"product": "O=C(O)[C@H]1N[C@@H]2C=C[C@H]1N=C2", "reaction_energy": 19, "error": 3, "type": "[4+2] cycloaddition"}, {"product": "N=CC(=O)OC1C=CC=NC1", "reaction_energy": 77, "error": 3, "type": "addition"}]}


{"reactant": "N=C[SiH3].c1ccncc1", "reactions_kj_mol": [{"product": "[SiH3][C@H]1N[C@H]2C=C[C@@H]1C=N2", "reaction_energy": 17, "error": 3, "type": "[4+2] cycloaddition"}, {"product": "[SiH3][C@H]1N[C@H]2C=C[C@@H]1N=C2", "reaction_energy": 25, "error": 3, "type": "[4+2] cycloaddition"}, {"product": "[SiH3]C1NC2C=CN1C=C2", "reaction_energy": 106, "error": 3, "type": "[4+2] cycloaddition"}, {"product": "N=C[SiH2]C1C=CCN=C1", "reaction_energy": 3, "error": 3, "type": "addition"}, {"product": "N=C[SiH2]C1C=CCC=N1", "reaction_energy": 7, "error": 3, "type": "addition"}, {"product": "N=C[SiH2]N1C=CCC=C1", "reaction_energy": -60, "error": 3, "type": "addition"}, {"product": "N=C([SiH3])C1C=CCN=C1", "reaction_energy": 29, "error": 3, "type": "addition"}]}


{"reactant": "C=CC=N.c1ccncc1", "reactions_kj_mol": [{"product": "N=C[C@H]1C[C@@H]2C=C[C@H]1C=N2", "reaction_energy": -13, "error": 3, "type": "[4+2] cycloaddition"}, {"product": "N=C[C@H]1C[C@@H]2C=C[C@H]1N=C2", "reaction_energy": -11, "error": 3, "type": "[4+2] cycloaddition"}, {"product": "C1=CC2NC=CCN2C=C1", "reaction_energy": -11, "error": 3, "type": "[4+2] cycloaddition"}, {"product": "C1=C[C@H]2NC=CC[C@H]2N=C1", "reaction_energy": -14, "error": 3, "type": "[4+2] cycloaddition"}, {"product": "C1=CN[C@H]2C=CN=C[C@H]2C1", "reaction_energy": -15, "error": 3, "type": "[4+2] cycloaddition"}, {"product": "C1=CN[C@H]2C=NC=C[C@H]2C1", "reaction_energy": -13, "error": 3, "type": "[4+2] cycloaddition"}, {"product": "C1=C[C@H]2CC=CN[C@@H]2N=C1", "reaction_energy": -31, "error": 3, "type": "[4+2] cycloaddition"}, {"product": "N=C=CCC1C=CN=CC1", "reaction_energy": 71, "error": 3, "type": "addition"}, {"product": "N=C=CCC1C=CC=NC1", "reaction_energy": 71, "error": 3, "type": "addition"}]}


{"reactant": "C=C(C)C=N.c1cc[nH]c1", "reactions_kj_mol": [{"product": "C[C@]1(C=N)C[C@H]2C=C[C@@H]1N2", "reaction_energy": 1, "error": 3, "type": "[4+2] cycloaddition"}, {"product": "CC1=CN[C@H]2NC=C[C@H]2C1", "reaction_energy": -40, "error": 3, "type": "[4+2] cycloaddition"}, {"product": "C=C(C)[C@H]1N[C@H]2C=C[C@@H]1N2", "reaction_energy": 51, "error": 3, "type": "[4+2] cycloaddition"}, {"product": "C/C(=C/N)Cc1cc[nH]c1", "reaction_energy": -80, "error": 3, "type": "addition"}, {"product": "CC(=C=N)CC1C=CNC1", "reaction_energy": 48, "error": 3, "type": "addition"}, {"product": "C=C(C)C(=N)C1C=CCN1", "reaction_energy": 13, "error": 3, "type": "addition"}, {"product": "C=C(C)CNC1C=CN=C1", "reaction_energy": 54, "error": 3, "type": "addition"}]}